Isomers by computed energy, kcal/mol (gas phase, electronic energies; best shapes found; machine-learned potential, ±0.8 kcal/mol)

| isomer | energy |
|---|---|
| CCC(=C(\C)O)/C(C)=C/C#N | 0.0 |
| C=C(C=C=N)/C(CC)=C(/C)O | 26.8 |
| C=C1[C@H](C=N)[C@]1(CC)C(C)=O | 30.8 |